Easiest reactions found, calculated (electronic energies, gas phase; reactants and products apart; closed-shell steps only)

Reactant: C=C(C)C(=O)C(O)(S)Cl
Product: C=C(C)C(=O)C(=O)S.Cl
Reaction energy: 1.1 ± 0.6 kcal/mol
Barrier: 27.1 ± 0.6 kcal/mol

Reactant: C=C(C)C(=O)C(O)(S)Cl
Product: C=C(C)C(=O)C(=S)Cl.O
Reaction energy: 12.5 ± 0.6 kcal/mol
Barrier: 36.0 ± 0.6 kcal/mol

Reactant: C=C(C)C(=O)C(O)(S)Cl
Product: C=C(C)C(=O)C(=O)Cl.S
Reaction energy: 6.7 ± 0.6 kcal/mol
Barrier: 50.1 ± 0.6 kcal/mol

Reactant: C=C/C(=C(/Br)CC)C(N)O
Product: C=C/C(C=O)=C(/Br)CC.N
Reaction energy: 8.1 ± 0.7 kcal/mol
Barrier: 40.3 ± 0.7 kcal/mol

Reactant: C=C/C(=C(/Br)CC)C(N)O
Product: C=C/C(C=N)=C(/Br)CC.O
Reaction energy: 10.6 ± 0.7 kcal/mol
Barrier: 51.5 ± 0.7 kcal/mol

Reactant: C=P(C)(C)C.ClCBr
Product: CP(C)(C)(C)C(Cl)Br
Reaction energy: -6.4 ± 0.6 kcal/mol
Barrier: 13.8 ± 0.6 kcal/mol

Reactant: N#CO[C@@H]1CCN2C[C@H]12
Product: O=C=N[C@@H]1CCN2C[C@H]12
Reaction energy: -25.1 ± 0.6 kcal/mol
Barrier: 43.5 ± 0.7 kcal/mol

Reactant: N#CO[C@@H]1CCN2C[C@H]12
Product: CC1=NCCC1OC#N
Reaction energy: -22.6 ± 0.6 kcal/mol
Barrier: 57.3 ± 2.1 kcal/mol

Reactant: N#CO[C@@H]1CCN2C[C@H]12
Product: C[C@H]1N=CC[C@H]1OC#N
Reaction energy: -20.9 ± 0.6 kcal/mol
Barrier: 66.1 ± 0.7 kcal/mol

Reactant: C=COC.ClCc1ccco1
Product: CO[C@@H]1C[C@]2(CCl)C=C[C@H]1O2
Reaction energy: -11.2 ± 0.8 kcal/mol
Barrier: 26.7 ± 0.8 kcal/mol

Reactant: C=COC.ClCc1ccco1
Product: CO[C@@H]1C[C@@]2(CCl)C=C[C@@H]1O2
Reaction energy: -10.8 ± 0.8 kcal/mol
Barrier: 28.8 ± 0.8 kcal/mol

Reactant: C=COC.ClCc1ccco1
Product: CO[C@@H]1C[C@H]2C=C[C@]1(CCl)O2
Reaction energy: -11.3 ± 0.8 kcal/mol
Barrier: 29.1 ± 0.8 kcal/mol

Reactant: C=COC.ClCc1ccco1
Product: CO[C@@H](C)[C@H]1C=CO/C1=C\Cl
Reaction energy: -6.1 ± 0.8 kcal/mol
Barrier: 43.8 ± 0.8 kcal/mol

Reactant: C=COC.ClCc1ccco1
Product: COCCC1C=CO/C1=C/Cl
Reaction energy: -3.9 ± 0.8 kcal/mol
Barrier: 49.1 ± 0.8 kcal/mol

Reactant: C=COC.ClCc1ccco1
Product: CO/C=C/C1(CCl)C=CCO1
Reaction energy: -4.3 ± 0.8 kcal/mol
Barrier: 55.5 ± 0.8 kcal/mol

Reactant: C=COC.ClCc1ccco1
Product: C=C(OC)C1(CCl)C=CCO1
Reaction energy: -7.0 ± 0.8 kcal/mol
Barrier: 55.8 ± 0.8 kcal/mol

Reactant: C=COC.ClCc1ccco1
Product: C=COCC1(CCl)C=CCO1
Reaction energy: -5.9 ± 0.8 kcal/mol
Barrier: 66.1 ± 0.8 kcal/mol

Reactant: C=COC.ClCc1ccco1
Product: C=COC[C@@H]1C=C[C@@H](CCl)O1
Reaction energy: -5.9 ± 0.8 kcal/mol
Barrier: 68.7 ± 0.8 kcal/mol

Reactant: C=COC.ClCc1ccco1
Product: C[C@@H]1C=CO[C@]1(CCl)CC=O
Reaction energy: -24.6 ± 0.8 kcal/mol
Barrier: 68.8 ± 2.1 kcal/mol

Reactant: CC/C(=C\C1CN1C)ON
Product: C=NC/C=C/C(CC)ON
Reaction energy: -9.7 ± 0.7 kcal/mol
Barrier: 46.2 ± 0.7 kcal/mol

Reactant: C=COC.CCl
Product: CCC(Cl)OC
Reaction energy: -27.2 ± 0.4 kcal/mol
Barrier: 67.4 ± 0.4 kcal/mol

Reactant: C=COC.CCl
Product: COC(C)CCl
Reaction energy: -22.8 ± 0.4 kcal/mol
Barrier: 85.8 ± 0.4 kcal/mol

Reactant: C=COC.CCl
Product: C[OH+][CH-]CCCl
Reaction energy: 57.4 ± 0.4 kcal/mol
Barrier: 93.6 ± 0.4 kcal/mol

Reactant: C=COC.CCl
Product: C=CO.CCCl
Reaction energy: -11.4 ± 0.4 kcal/mol
Barrier: 97.7 ± 0.4 kcal/mol

Reactant: CBC.ClCCl
Product: CB(C)C(Cl)Cl.[H][H]
Reaction energy: -0.2 ± 0.4 kcal/mol
Barrier: 32.9 ± 0.4 kcal/mol

Reactant: CBC.ClCCl
Product: C.CBC(Cl)Cl
Reaction energy: -2.8 ± 0.4 kcal/mol
Barrier: 34.9 ± 0.4 kcal/mol

Reactant: CBC.ClCCl
Product: CCBCl.CCl
Reaction energy: -27.7 ± 0.4 kcal/mol
Barrier: 59.8 ± 0.5 kcal/mol

Reactant: C=CC=C.NCCCl
Product: C=CC(Cl)CCCN
Reaction energy: -20.6 ± 0.6 kcal/mol
Barrier: 51.3 ± 0.7 kcal/mol

Reactant: C=CC=C.NCCCl
Product: C/C=C/CNCCCl
Reaction energy: -16.7 ± 0.6 kcal/mol
Barrier: 61.1 ± 0.6 kcal/mol

Reactant: COC(=S)/C(O)=N\N
Product: CO/C(S)=C(\O)N=N
Reaction energy: 23.3 ± 0.6 kcal/mol
Barrier: 27.0 ± 0.6 kcal/mol

Reactant: COC(=S)/C(O)=N\N
Product: COC(=S)C(=O)NN
Reaction energy: -9.7 ± 0.6 kcal/mol
Barrier: 40.9 ± 0.6 kcal/mol

Reactant: COC(=S)/C(O)=N\N
Product: COC1(S)NN=C1O
Reaction energy: 25.5 ± 0.6 kcal/mol
Barrier: 51.6 ± 0.6 kcal/mol

Reactant: COC(=S)/C(O)=N\N
Product: CO.N=NC(O)=C=S
Reaction energy: 43.5 ± 0.6 kcal/mol
Barrier: 53.2 ± 0.6 kcal/mol

Reactant: COC(=S)/C(O)=N\N
Product: CO/C(=N/N)C(O)=S
Reaction energy: -0.6 ± 0.6 kcal/mol
Barrier: 74.0 ± 0.6 kcal/mol

Reactant: FC1=NOC(F)C1
Product: F.Fc1ccon1
Reaction energy: 0.1 ± 0.5 kcal/mol
Barrier: 50.3 ± 0.5 kcal/mol

Reactant: FC1=NOC(F)C1
Product: FC1=CC(F)[OH+][N-]1
Reaction energy: 55.7 ± 0.5 kcal/mol
Barrier: 75.0 ± 0.5 kcal/mol

Reactant: FC1=NOC(F)C1
Product: F[C@@H]1ON2[C@@H]1[C@H]2F
Reaction energy: 46.1 ± 0.5 kcal/mol
Barrier: 78.6 ± 0.6 kcal/mol

Reactant: BO.Fc1ccc(CCl)cc1
Product: OB[C@]1(CCl)C=C[C@@H](F)C=C1
Reaction energy: 1.1 ± 0.8 kcal/mol
Barrier: 44.5 ± 0.8 kcal/mol

Reactant: BO.Fc1ccc(CCl)cc1
Product: OBC1C=C(CCl)CC=C1F
Reaction energy: -2.7 ± 0.8 kcal/mol
Barrier: 45.9 ± 0.8 kcal/mol

Reactant: BO.Fc1ccc(CCl)cc1
Product: OBC1C=C(F)CC=C1CCl
Reaction energy: -2.3 ± 0.8 kcal/mol
Barrier: 46.3 ± 0.8 kcal/mol

Reactant: BO.Fc1ccc(CCl)cc1
Product: OB[C@]1(F)C=C[C@@H](CCl)C=C1
Reaction energy: 1.7 ± 0.8 kcal/mol
Barrier: 48.5 ± 0.8 kcal/mol

Reactant: BO.Fc1ccc(CCl)cc1
Product: BOC1(CCl)C=CC(F)=CC1
Reaction energy: 20.3 ± 0.8 kcal/mol
Barrier: 64.1 ± 0.8 kcal/mol

Reactant: BO.Fc1ccc(CCl)cc1
Product: BO[C@@H]1C=C(F)C=C[C@H]1CCl
Reaction energy: 20.3 ± 0.8 kcal/mol
Barrier: 64.5 ± 0.8 kcal/mol